Lowest calculated barriers found (electronic energies, gas phase; products apart)

reaction, barrier, reaction energy (kcal/mol)
CC1C=C=NC1=O -> C/C=C\C#N.[C-]#[O+] | 6.2 ± 2.1 | -57.4 ± 2.1
CC1C=C=NC1=O -> C#C/N=C1/OC1C | 28.5 ± 2.1 | 5.0 ± 2.1
COC1=C(P)CC1 -> C=C(P)C(=C)OC | 38.4 ± 0.5 | -4.6 ± 0.5
COC1=C(P)CC1 -> CO[C@@]12CC[C@@H]1P2 | 51.9 ± 2.1 | 4.9 ± 0.5
COC1=C(P)CC1 -> CCC(=C=P)OC | 79.5 ± 0.5 | 2.9 ± 0.5
COC1=C(P)CC1 -> CO[C@@H]1[C@H]2C[C@]21P | 84.2 ± 0.5 | 21.5 ± 0.5
S=C1CCCCOC1 -> C=C(S)CCCC=O | 52.2 ± 0.6 | 1.8 ± 0.6
S=C1CCCCOC1 -> SC1=CCCCOC1 | 58.1 ± 0.6 | 5.2 ± 0.6
S=C1CCCCOC1 -> SC1=COCCCC1 | 58.8 ± 0.6 | 2.6 ± 0.6
S=C1CCCCOC1 -> C=CCOCC(=C)S | 60.2 ± 0.6 | 23.8 ± 0.6
S=C1CCCCOC1 -> C=CCCOCC=S | 65.0 ± 2.1 | 25.6 ± 0.6
S=C1CCCCOC1 -> C=CCCC(=S)CO | 73.8 ± 0.6 | 8.5 ± 0.6
S=C1CCCCOC1 -> CC1CCC(=S)CO1 | 95.8 ± 0.6 | -4.5 ± 0.6
O=C1CC=CC1(O)[SiH3] -> O=C1CC[C@@H]2[SiH2][C@]12O | 51.5 ± 0.6 | 7.5 ± 0.6
O=C1CC=CC1(O)[SiH3] -> O=C1CC=CC1[SiH2]O | 52.4 ± 0.6 | -47.2 ± 0.6
O=C1CC=CC1(O)[SiH3] -> O=C1C=CC=C1O.[SiH4] | 55.6 ± 0.6 | 25.3 ± 0.6
O=C1CC=CC1(O)[SiH3] -> O.O=C1C=CC=C1[SiH3] | 62.7 ± 0.6 | 9.1 ± 0.6
O=C1CC=CC1(O)[SiH3] -> O=C/C=C\C=C(\O)[SiH3] | 65.3 ± 0.6 | 13.9 ± 0.6
O=C1CC=CC1(O)[SiH3] -> OC1=CC=CC1(O)[SiH3] | 74.6 ± 0.6 | 9.1 ± 0.6
O=C1CC=CC1(O)[SiH3] -> O=C1CC[C@@H]2O[C@]12[SiH3] | 74.6 ± 0.6 | 8.5 ± 0.6
O=C1CC=CC1(O)[SiH3] -> C=CCC(=O)C(=O)[SiH3] | 90.5 ± 0.6 | 13.8 ± 0.6